CCC(N)=O with 8 partners: lowest computed barriers found (electronic energies, gas phase; reactants and products apart; ±0.6 kcal/mol)

| partner | products | barrier (kcal/mol) | reaction energy (kcal/mol) |
|---|---|---|---|
| methylenetrimethylphosphorane | CCC(=N)OP(C)(C)(C)C | -2 | -16 |
| methanethiol | CCC(=N)O.CS | 17 | 11 |
| phosphaethene | CCC(=N)OPC | 17 | -22 |
| nitrone | CCC1(N)OCN(C)O1 | 19 | -5 |
| performic acid | CCC(=N)OC(O)OO | 19 | 12 |
| pyridine | CCC(=N)OC1C=CC=CN1 | 27 | 19 |
| hydroxylamine | CCC(N)(O)ON | 34 | -1 |
| ethanol | CCOC(N)(O)CC | 39 | 1 |